Calculated reactions, lowest barriers found (gas phase, electronic energies; relative to the pair in contact; products in contact; closed-shell steps only; machine-learned potential)

**CS(=O)CN=C=N.[CH2-]C#N**
* C=S([O-])CN=C=N.CC#N, activation energy 61 ± 3 kJ/mol, energy change 16 ± 3 kJ/mol  (hydrogen transfer between molecules)
* CCC#N.N=C=NCS[O-], activation energy 116 ± 3 kJ/mol, energy change -107 ± 3 kJ/mol  (substitution at carbon)

---

**COC1=CC(=O)NC1=O.C[S-]**
* COC1=CC([O-])=NC1=O.CS, activation energy 6 ± 3 kJ/mol, energy change -19 ± 3 kJ/mol  (hydrogen transfer between molecules)
* CO/[C-]=C/C(=O)NC(=O)SC, activation energy 148 ± 3 kJ/mol, energy change 135 ± 3 kJ/mol

---

**C=[NH2+].CN(C)C1=CC(=O)NC1=O**
* C=N.C[N+](C)=C1C=C(O)NC1=O, activation energy 9 ± 4 kJ/mol, energy change 6 ± 4 kJ/mol  (hydrogen transfer between molecules)

---

**C[Si](C)(C)CN=C=N.[BH4-]**
* [BH3-]N/C=N/C[Si](C)(C)C, activation energy 95 ± 3 kJ/mol, energy change -128 ± 3 kJ/mol  (addition)
* B.C[Si](C)(C)C.N#C[NH-], activation energy 125 ± 3 kJ/mol, energy change 6 ± 3 kJ/mol
* [BH3-]N=C=NC[Si](C)(C)C.[H][H], activation energy 132 ± 3 kJ/mol, energy change -42 ± 3 kJ/mol
* CN=C=N.[BH3-][Si](C)(C)C, activation energy 247 ± 3 kJ/mol, energy change -21 ± 3 kJ/mol
* BN([C-]=N)C[Si](C)(C)C.[H][H], activation energy 295 ± 9 kJ/mol, energy change 94 ± 3 kJ/mol

---

**C#CCN=C=N.O=N[O-]**
* C#CC/N=C(/[NH-])ON=O, activation energy 83 ± 3 kJ/mol, energy change 59 ± 3 kJ/mol  (addition)
* C=C=CON=O.N#C[NH-], activation energy 186 ± 3 kJ/mol, energy change 71 ± 3 kJ/mol
* N=C=NC=C=C[O-].N=O, activation energy 263 ± 3 kJ/mol, energy change 58 ± 9 kJ/mol

---

**C[S-].N=C=NCc1ccc(F)cc1**
* CS/C([NH-])=N/Cc1ccc(F)cc1, activation energy 62 ± 4 kJ/mol, energy change -13 ± 4 kJ/mol  (addition)
* CSN([C-]=N)Cc1ccc(F)cc1, activation energy 194 ± 4 kJ/mol, energy change 176 ± 4 kJ/mol  (addition)
* CSCN=C=N.Fc1cc[c-]cc1, activation energy 403 ± 4 kJ/mol, energy change 214 ± 4 kJ/mol  (substitution at carbon)

---

**C=[NH2+].COCCN=C=N**
* C=N.COCCN=C=[NH2+], activation energy 8 ± 3 kJ/mol, energy change 5 ± 3 kJ/mol  (hydrogen transfer between molecules)

---

**N=C=NCS.[NH4+]**
* N.[NH2+]=C=NCS, activation energy 18 ± 2 kJ/mol, energy change 13 ± 2 kJ/mol  (hydrogen transfer between molecules)

---

**N#CCN=C=N.[C-]#N**
* N#CC/N=C(/[NH-])C#N, activation energy 29 ± 2 kJ/mol, energy change -54 ± 2 kJ/mol  (addition)

---

**CN=C=N.[NH4+]**
* CN=C=[NH2+].N, activation energy 7 ± 1 kJ/mol, energy change 3 ± 1 kJ/mol  (hydrogen transfer between molecules)

---

**O=C1C=C(Cc2ccccc2)C(=O)N1.[Cl-]**
* ClCc1ccccc1.O=C1C=C=C([O-])N1, activation energy 298 ± 4 kJ/mol, energy change 266 ± 4 kJ/mol  (substitution at carbon)

---

**N=C=NCC(=O)O.[Cl-]**
* N#CNCC(=O)O.[Cl-], activation energy 78 ± 2 kJ/mol, energy change -49 ± 2 kJ/mol  (hydrogen shift, carried by another molecule)
* Cl.N=C=N/C=C(\[O-])O, activation energy 139 ± 2 kJ/mol, energy change 125 ± 2 kJ/mol  (hydrogen transfer between molecules)
* C=NC#N.O=CO.[Cl-], activation energy 226 ± 2 kJ/mol, energy change 63 ± 2 kJ/mol  (loss of formic acid)
* N=C=NCCl.O=[C-]O, activation energy 310 ± 2 kJ/mol, energy change 275 ± 3 kJ/mol  (substitution at carbon)